Lowest calculated barriers found (electronic energies, gas phase; products apart; ±3 kJ/mol)

C[C@@H]1C(=O)[C@](N)(F)[C@@H]1C
- C[C@@H]1C(=O)C(=N)[C@@H]1C.F: Ea = 194 kJ/mol, energy change 57 kJ/mol  (loss of hydrogen fluoride)
- C=CC(N)(F)/C(O)=C/C: Ea = 221 kJ/mol, energy change 24 kJ/mol
- C=C[C@@H](C)[C@@](N)(F)C=O: Ea = 302 kJ/mol, energy change 18 kJ/mol
- C[C@H]1[C@@](N)(F)[C@]1(C)C=O: Ea = 304 kJ/mol, energy change 25 kJ/mol
- CC1=C(F)C(=O)C1C.N: Ea = 321 kJ/mol, energy change 80 kJ/mol  (loss of ammonia)